Lowest calculated barriers found (electronic energies, gas phase; products apart; from a machine-learned potential, ±0.6 kcal/mol)

Reactions of COBCN(C)OC#N

| product | reaction energy (kcal/mol) | barrier (kcal/mol) | kind |
|---|---|---|---|
| C=NC.COBN=C=O | -67.0 | 12.4 |  |
| C/N=C\BOC.N=C=O | -40.6 | 14.5 | loss of isocyanic acid |
| C=NCBOC.N=C=O | -41.4 | 16.6 | loss of isocyanic acid |
| C=NC.COBOC#N | -47.4 | 18.7 |  |